[2+2] cycloaddition, calculated barrier (electronic energies, gas phase; relative to separate molecules; machine-learned potential)

(barrier; eV)
C=C=C=O.C=NCC[SiH3] | C=C1CN(CC[SiH3])C1=O | 0.58 ± 0.03
N#C/C=C\Cl.O=C=C=NO | N#C[C@@H]1C(=O)/C(=N/O)[C@@H]1Cl | 0.59 ± 0.03
N#C/C=C\Cl.O=C=C=NO | N#C[C@@H]1/C(=N/O)C(=O)[C@@H]1Cl | 0.94 ± 0.03
CC/C=C\OCl.NC=C=NCCl | CC[C@@H]1[C@H](N)/C(=N\CCl)[C@@H]1OCl | 0.96 ± 0.04
C/C=C/C(N)N.C=C=C=CS | C=C1/C(=C\S)[C@@H](C(N)N)[C@@H]1C | 1.62 ± 0.09